Easiest calculated reactions found for C1=C(c2ccncc2)CC1, by partner (gas phase, no zero-point energy; relative to separate molecules; closed-shell steps only; machine-learned potential)

| partner | products | barrier (kJ/mol) | reaction energy (kJ/mol) |
|---|---|---|---|
| cyclopentadiene | C1=C[C@@H]2C[C@H]1[C@]1(c3ccncc3)CC[C@H]21 | 67 ± 4 | -113 ± 4 |
| hydroxylamine | ON[C@H]1CC[C@@H]1c1ccncc1 | 185 ± 4 | -93 ± 4 |
| methanethiol | CSC1C=NC=CC1=C1CCC1 | 157 ± 9 | 16 ± 4 |
| methyl vinyl ether | COCCC1(c2ccncc2)C=CC1 | 184 ± 4 | -61 ± 4 |
| hydrogen bromide | BrC1C=NC=CC1=C1CCC1 | 111 ± 3 | 32 ± 3 |
| formonitrile oxide | C1=NO[C@H]2CC[C@@]12c1ccncc1 | 55 ± 4 | -199 ± 4 |
| acetic acid | C=C(O)OC1(c2ccncc2)CCC1 | 187 ± 4 | 55 ± 4 |